Lowest calculated barriers found (gas phase, electronic energies; products apart; ±2 kJ/mol)

{"reactant": "CCC(Cl)/C(F)=C\\N", "reactions_kj_mol": [{"product": "CC/C=C(\\F)C=N.Cl", "barrier": 71, "reaction_energy": 47, "type": "loss of hydrogen chloride"}, {"product": "C=C.NC/C(F)=C/Cl", "barrier": 273, "reaction_energy": 130, "type": "loss of ethylene"}, {"product": "CC/C(Cl)=C(\\F)C=N.[H][H]", "barrier": 303, "reaction_energy": 148, "type": "loss of hydrogen"}, {"product": "CCC(Cl)=C=CN.F", "barrier": 320, "reaction_energy": 100, "type": "loss of hydrogen fluoride"}, {"product": "CCC(Cl)C#CN.F", "barrier": 327, "reaction_energy": 115, "type": "loss of hydrogen fluoride"}]}

---

{"reactant": "C/C(S)=C(/C)C(C)(C)CO", "reactions_kj_mol": [{"product": "CC(=S)C(C)C(C)(C)CO", "barrier": 211, "reaction_energy": -21}, {"product": "C/C(S)=C(/C)C(C)C.C=O", "barrier": 380, "reaction_energy": 73, "type": "loss of formaldehyde"}]}